Isomers, calculated energies in kJ/mol (electronic energies, gas phase; best shapes found)

isomer,energy
CBO/C(C)=C\C,0
BO/C(C)=C\CC,55 ± 2
C=C/C(C)=[O+]\[BH2-]C,174 ± 2

---

isomer,energy
C[C@@]1(C=O)C(=S)C[C@]1(C)F,0
CC(=C=O)C(C)(F)CC=S,9 ± 3
C=C(F)CC(=S)/C(C)=C/O,15 ± 3
C/C(=C/O)C(C)(F)C=C=S,37 ± 3

---

isomer,energy
Cc1ccc(C2CCNC2=N)cc1,0
Cc1ccc(C(C#N)CCN)cc1,24 ± 4
Cc1ccc(C2(CCN)C=N2)cc1,202 ± 4

---

isomer,energy
CNC1=CC(=O)C=C1C,0
C#C/C(C)=C/C(=O)NC,89 ± 3
C#CC(C)(C=C=O)NC,207 ± 3

---

isomer,energy
C=CC1=COCC(=C)OC1,0
C#CC1=CC(C)(CO)OC1,12 ± 2
C=C=C(C=O)COC(=C)C,30 ± 2
C=C=C1CO[C@]2(C)CO[C@H]12,55 ± 2
C=C=C(CO)C1OCC1=C,125 ± 2

---

isomer,energy
N#CCC(Cl)C(=O)O,0
N#CC(CCl)C(=O)O,6 ± 2
N#CC(CCl)=C(O)O,62 ± 2
N=C=C(CCl)C(=O)O,76 ± 2